Isomers by computed energy, kcal/mol (gas phase, no zero-point energy; best shapes found; ±0.6 kcal/mol)

isomer,energy
O=C1CCC(=O)C1=S,0
O=C1CCC12SC2=O,15
O=C1CCC12OC2=S,36

---

isomer,energy
C/C=C/C(=O)N(C)C#N,0
C/C=C/C(=O)N=C=NC,10
CN=C=NOC1=CC1C,115

---

isomer,energy
N=CC1(CCl)CS1,0
ClCC1=CNSC1,0
C=C(/C=[NH+]/[S-])CCl,13
ClCC1=CN=[SH]C1,30

---

isomer,energy
CCCC(Br)NC=O,0
CCC(CBr)OC=N,15
CCCC(Br)OC=N,18